Isomers by computed energy, kJ/mol (gas phase, electronic energies; best shapes found; machine-learned potential)

isomer,energy
C/C(=C\CNO)N=N,0
C/C(=C\N(C)O)N=N,7 ± 2
C/C(=N/N)C1CN1O,19 ± 2
C/C(=C/CN=O)NN,27 ± 2
C/C(=N/N)C1C[NH+]1[O-],97 ± 2

---

isomer,energy
N/C(=C\O)NCC(=O)O,0
N=C(C=O)NCC(O)O,6 ± 3
N=C1NC[C@@H](O)O[C@@H]1O,11 ± 3
N[C@]12NC[C@H](O[C@@H]1O)O2,15 ± 3
N=C(NCC=O)C(O)O,18 ± 3
NC1=C(O)OC(O)CN1,53 ± 3
N=C(N/C=C/O)C(O)O,57 ± 3

---

isomer,energy
CCC(C)(CC)C(C)=O,0
C/C=C(\C)C(C)(C)OC,97 ± 2
C/C=C(/C)C(C)(C)OC,107 ± 2
CC[C@@]1(C)C[C@@]1(C)OC,132 ± 2

---

isomer,energy
CCC1CN=C(Br)C1,0
C=C(CC)CC(=N)Br,41 ± 2
C=C(CC)C(=N)CBr,49 ± 2
CC[C@@H]1C[C@@H]1C(=N)Br,78 ± 2
C=C(CC)C/C=N\Br,136 ± 2

---

isomer,energy
CC(=O)CCC=C(C)C,0
CC1(C)CC[C@@H]2O[C@@]21C,17 ± 2
C=CC(C)(C)C(C)C=O,43 ± 2
CC1(C)CCCC12CO2,48 ± 2
C=CC(C)(C)C(=C)CO,95 ± 2
C=COCC(C)=C(C)C,102 ± 2
C=CC(C)(C)C1(C)CO1,117 ± 2

---

isomer,energy
CCCCC(=O)[O-],0
CCC/C=C(\[O-])O,101 ± 1
C=C([O-])OCCC,150 ± 1